Loss of ethane: 10 computed examples (electronic energies, gas phase; products apart; closed-shell steps only)

barrier, reaction energy in eV
CCS/C(C)=C(/C)N | CC.CC(=N)C(C)=S | 2.72 ± 0.09 | 0.73 ± 0.02
CC[C@](C)(S)[C@H](N)CBr | CC.CC(=S)C(N)CBr | 3.32 ± 0.03 | 0.83 ± 0.03
C=NC(CC)[SiH2]CC | C#[N+][CH-][SiH2]CC.CC | 3.67 ± 0.03 | 1.94 ± 0.03
CC/C(O)=C(/C)C(=O)C=O | CC.CC(=C=O)C(=O)C=O | 3.70 ± 0.02 | 0.48 ± 0.02
CCC(O)(CCl)/N=C/O | CC.O=C(CCl)/N=C/O | 3.75 ± 0.03 | 0.50 ± 0.03
CCC(=O)CC | CC.CC=C=O | 3.80 ± 0.01 | 1.28 ± 0.01
CCC1(O)CCNC1 | CC.O=C1CCNC1 | 4.05 ± 0.02 | 0.51 ± 0.02
CCC(O)CNO | CC.O=CCNO | 4.24 ± 0.02 | 0.76 ± 0.02
CCC(NS)C(C)C | CC.CC(C)/C=N\S | 4.36 ± 0.02 | 0.64 ± 0.02
CC[C@](N)(CO)S[C@H](N)[SiH2]S | CC.N=C(CO)SC(N)[SiH2]S | 4.41 ± 0.03 | 0.66 ± 0.03